Calculated reaction energies (gas phase, electronic energies; products apart; machine-learned potential, ±0.7 kcal/mol)

C[N:2](C(NS)=[CH2:1])[O:3][CH:4](C)O → C/[N:2]=C(/NS)[CH3:1].C[C:4](O)=[O:3] (loss of acetic acid): broken N2-O3, C4-H5; formed C1-H5; reaction energy -49 kcal/mol